Isomers by computed energy, kJ/mol (gas phase, electronic energies; best shapes found; from a machine-learned potential)

C=C/C(C)=N\N < CC1C/C1=N/N < C/C=C1\CN1N < C/C=C1\[CH-]N1[NH3+]
0, 95 ± 2, 146 ± 2, 376 ± 2

C[C@H]1[C@@H](N)N(C)[C@](F)(S)[C@@H]1C < C[C@@H]1CCNCN(C)[C@]1(F)S < C=C[C@@H](C)[C@@](F)(S)N(C)CN < C=CC(C)C(F)([S-])[NH+](C)CN
0, 59 ± 3, 110 ± 3, 152 ± 3

CC(C)C(S)C=O < COC(=S)C(C)C < CC(C)C(=S)CO ≈ CC(C)=C(S)CO < CC(C)C1(S)CO1
0, 3 ± 2, 36 ± 2, 36 ± 2, 83 ± 2

C/C(=C\C=O)C(C)(C)C < CC(C)(C)C1C=COC1 < CC(C)(C)[C@@H]1C[C@@H]1C=O
0, 10 ± 2, 41 ± 2

C=C(CCC=O)S(C)(=O)=O < C=COCC(=C)S(C)(=O)=O < C=COCC1(C)CS1(=O)=O
0, 74 ± 3, 133 ± 3

C=C(CC(C=O)CC#N)C(=O)O < C=C(CO/C=C/CC#N)C(=O)O < C=C(COC1C=CC=N1)C(=O)O
0, 81 ± 4, 101 ± 4

C=NO/C(CCl)=N\O < O=NC1(Cl)CCNO1 < O=N/C(=C/Cl)CNO < O=[N+]=C(CCl)CN[O-] < O=NC1(CCl)CNO1
0, 41 ± 2, 74 ± 2, 99 ± 2, 120 ± 2

CC(=N)[C@@H](C)[C@H](C)Cl < C=C(N)[C@@H](C)[C@H](C)Cl < [CH-]=C([NH3+])[C@@H](C)[C@H](C)Cl
0, 12 ± 2, 307 ± 2

C=C(CC(C=O)C(C)=O)C(=O)O < C=C(CO/C=C/C(C)=O)C(=O)O < C=C(COCC1CC1=O)C(=O)O
0, 60 ± 2, 194 ± 2

CS/C(C)=C/C=O < CSC1C=COC1 < CSC/C=C\C=O
0, 25 ± 2, 27 ± 2